Loss of acetaldehyde, calculated (electronic energies, gas phase; products apart; closed-shell steps only)

(reaction energy, barrier; eV)
CC(O)N=C=O | CC=O.N#CO | 1.54 ± 0.02 | 1.67 ± 0.02
CCOC(C)(N=O)OC | CC=O.CO/C(C)=N\O | -0.35 ± 0.03 | 1.74 ± 0.03
CCON=C=O | CC=O.N#CO | -0.85 ± 0.02 | 1.83 ± 0.02
C=COC(C)(C)[C@H](C)[C@H](C)N | CC(C)=C(C)C(C)N.CC=O | 0.28 ± 0.03 | 2.02 ± 0.04
CC(O)OCC(=S)CCl | CC=O.OCC(=S)CCl | 0.61 ± 0.03 | 2.10 ± 0.03
CC(N)=C=C(O)C(C)O | CC(N)C#CO.CC=O | 1.39 ± 0.03 | 2.47 ± 0.03
C=C(CN=O)OCC | C=CCN=O.CC=O | 0.48 ± 0.02 | 3.56 ± 0.02
CC(=O)[C@H](C)[C@@H](Cl)CO | C=CC(Cl)CO.CC=O | 1.37 ± 0.03 | 3.71 ± 0.03
C=C[C@](C)(C(=C)Cl)[C@H](C)O | C=CC(C)C(=C)Cl.CC=O | 0.60 ± 0.03 | 3.96 ± 0.03
CC(O)C(C)(C)CO | CC(C)CO.CC=O | 0.69 ± 0.01 | 4.03 ± 0.02